Easiest reactions found, calculated (gas phase, no zero-point energy; products apart; closed-shell steps only)

COC(=O)/C=N/CCC(=O)O
→ COC(=O)C1NCC=C(O)O1: barrier 50.8 ± 0.8 kcal/mol; reaction energy 15.8 ± 0.8 kcal/mol
→ COC(O)=C=NCCC(=O)O: barrier 73.9 ± 0.8 kcal/mol; reaction energy 43.1 ± 0.8 kcal/mol
→ CC/N=C/C(=O)OC.O=C=O: barrier 79.9 ± 0.8 kcal/mol; reaction energy -4.5 ± 0.8 kcal/mol
→ COC(=O)/C=N/CC=C=O.O: barrier 80.4 ± 0.8 kcal/mol; reaction energy 39.7 ± 0.8 kcal/mol
→ COC1=C=NCCC(O)(O)O1: barrier 92.3 ± 0.8 kcal/mol; reaction energy 63.9 ± 0.8 kcal/mol


C#CC/N=C\C1CO1
→ C#CC/N=C\CC=O: barrier 61.8 ± 2.1 kcal/mol; reaction energy -21.0 ± 0.6 kcal/mol
→ C#CCN/C=C\C=O: barrier 63.7 ± 2.1 kcal/mol; reaction energy -33.9 ± 0.6 kcal/mol
→ C#C/C=N/C=C/CO: barrier 65.0 ± 0.6 kcal/mol; reaction energy -17.9 ± 0.6 kcal/mol
→ C#C/C=N\C=C\CO: barrier 65.3 ± 0.6 kcal/mol; reaction energy -17.9 ± 0.6 kcal/mol
→ C#C/C=N\C=C\OC: barrier 68.4 ± 0.6 kcal/mol; reaction energy -13.1 ± 0.6 kcal/mol
→ C#C/C=N/C=C/OC: barrier 68.5 ± 0.6 kcal/mol; reaction energy -12.1 ± 0.6 kcal/mol
→ C1=C[C@@H]([C@H]2CO2)N=C1: barrier 68.5 ± 0.6 kcal/mol; reaction energy -42.0 ± 0.6 kcal/mol
→ C#CCN=C=CCO: barrier 72.5 ± 0.6 kcal/mol; reaction energy -8.4 ± 0.6 kcal/mol


CC#C/C=N\C
→ C=NC=C=CC: barrier 45.0 ± 0.4 kcal/mol; reaction energy 4.2 ± 0.4 kcal/mol
→ CC1=C=CNC1: barrier 95.6 ± 0.4 kcal/mol; reaction energy 19.7 ± 0.4 kcal/mol


C/N=C\C(N)=O
→ C=N/C=C(/N)O: barrier 41.1 ± 0.4 kcal/mol; reaction energy 10.5 ± 0.4 kcal/mol
→ C/N=C\C(=N)O: barrier 46.7 ± 0.4 kcal/mol; reaction energy 11.2 ± 0.4 kcal/mol
→ CN=C=C(N)O: barrier 70.5 ± 0.4 kcal/mol; reaction energy 37.5 ± 0.4 kcal/mol
→ C=N[C@@H]1O[C@H]1N: barrier 72.4 ± 0.5 kcal/mol; reaction energy 31.6 ± 0.4 kcal/mol


N#CCC/N=C/S
→ N#CCCNC=S: barrier 31.2 ± 0.5 kcal/mol; reaction energy -11.7 ± 0.5 kcal/mol


C=NCNC(C)=O
→ C=NCOC(C)=N: barrier 41.8 ± 0.5 kcal/mol; reaction energy 15.5 ± 0.5 kcal/mol
→ CC1=NCNCO1: barrier 51.7 ± 0.5 kcal/mol; reaction energy 1.3 ± 0.5 kcal/mol
→ C=C1NCNCO1: barrier 59.9 ± 0.5 kcal/mol; reaction energy 16.9 ± 0.5 kcal/mol
→ C=NCNC(=C)O: barrier 67.4 ± 0.5 kcal/mol; reaction energy 25.6 ± 0.5 kcal/mol
→ C.C=NCN=C=O: barrier 87.5 ± 0.5 kcal/mol; reaction energy 16.1 ± 0.5 kcal/mol